Calculated reaction path (gas phase, electronic energies; ±3 kJ/mol)

O=C(O)C(F)(F)C#CCO → O=C=O.OCC=C=C(F)F (loss of carbon dioxide)

14
reactant, positions in Å
O 2.787 1.381 -1.882
C 1.826 0.856 -1.415
O 0.796 0.421 -2.145
C 1.724 0.644 0.124
F 2.781 -0.105 0.500
F 1.859 1.854 0.706
C 0.477 0.011 0.558
C -0.580 -0.517 0.804
C -1.883 -1.125 1.098
O -2.859 -0.770 0.141
H 0.126 0.026 -1.571
H -1.789 -2.208 1.057
H -2.184 -0.854 2.111
H -3.073 0.159 0.252

14
transition state, 189 kJ/mol above the reactant
O 2.649 1.282 -1.702
C 1.630 0.756 -1.372
O 0.593 0.297 -1.856
C 1.780 0.645 0.495
F 2.886 -0.069 0.692
F 2.002 1.897 0.883
C 0.560 0.063 0.851
C -0.509 -0.408 0.372
C -1.806 -1.058 0.712
O -2.827 -0.735 -0.200
H -0.157 -0.152 -0.820
H -1.671 -2.136 0.653
H -2.078 -0.806 1.738
H -3.045 0.195 -0.108

14
product, -52 kJ/mol relative to the reactant
O 2.904 1.260 -1.925
C 1.938 0.806 -2.382
O 0.976 0.353 -2.845
C 1.522 0.688 0.927
F 2.654 0.090 1.241
F 1.614 1.984 1.162
C 0.472 0.093 0.443
C -0.596 -0.520 -0.003
C -1.667 -1.077 0.895
O -2.949 -0.606 0.522
H -0.751 -0.636 -1.070
H -1.706 -2.159 0.781
H -1.436 -0.849 1.937
H -2.968 0.344 0.656

Bond lengths, start to saddle to product (Å; atoms in order): C2–C4 1.56, 1.88, 3.34; O3–H11 0.97, 1.36, 2.67; C8–H11 2.54, 1.27, 1.09


COc1ccc(C=C=O)cc1.[NH4+] → COc1ccc(CC#[O+])cc1.N (hydrogen transfer between molecules)

24
reactant, positions in Å
C 2.109 1.019 -1.985
C 2.717 2.160 -1.702
O 3.225 3.164 -1.441
C 1.271 0.312 -1.019
C 0.608 -0.866 -1.409
C -0.197 -1.569 -0.525
C -0.367 -1.123 0.793
O -1.165 -1.876 1.575
C -1.205 -1.565 2.965
C 0.283 0.044 1.201
C 1.092 0.744 0.299
H 2.305 0.603 -2.962
H 0.750 -1.247 -2.412
H -0.674 -2.492 -0.823
H -1.814 -2.337 3.420
H -0.204 -1.586 3.394
H -1.664 -0.590 3.136
H 0.202 0.401 2.217
H 1.614 1.626 0.655
N -1.769 1.162 -0.991
H -1.011 1.303 -0.306
H -1.716 1.861 -1.727
H -2.676 1.199 -0.534
H -1.601 0.227 -1.376

24
transition state, 46 kJ/mol above the reactant
C 1.073 1.180 -1.873
C 2.088 2.054 -1.547
O 2.835 2.851 -1.253
C 0.687 0.203 -0.789
C 0.293 -1.085 -1.154
C -0.144 -1.974 -0.191
C -0.185 -1.596 1.155
O -0.621 -2.533 2.010
C -0.657 -2.202 3.394
C 0.215 -0.310 1.524
C 0.638 0.584 0.545
H 1.274 0.746 -2.853
H 0.332 -1.397 -2.189
H -0.455 -2.974 -0.456
H -1.031 -3.086 3.897
H 0.342 -1.967 3.761
H -1.330 -1.365 3.576
H 0.200 0.004 2.555
H 0.938 1.580 0.850
N -1.331 2.404 -2.111
H -1.658 2.711 -1.201
H -0.007 1.913 -2.033
H -1.438 3.175 -2.760
H -1.947 1.656 -2.415

24
product, 28 kJ/mol relative to the reactant
C 0.711 1.021 -2.009
C 2.113 1.287 -1.908
O 3.203 1.480 -1.743
C 0.407 0.012 -0.914
C 0.432 -1.357 -1.192
C 0.150 -2.265 -0.195
C -0.145 -1.820 1.102
O -0.406 -2.779 1.995
C -0.701 -2.387 3.333
C -0.155 -0.451 1.385
C 0.124 0.458 0.372
H 0.519 0.655 -3.020
H 0.652 -1.711 -2.191
H 0.145 -3.327 -0.389
H -0.873 -3.308 3.875
H 0.142 -1.853 3.771
H -1.597 -1.768 3.365
H -0.385 -0.089 2.374
H 0.105 1.518 0.591
N -0.937 3.589 -1.599
H -1.011 3.941 -0.652
H 0.188 2.003 -1.867
H -0.685 4.386 -2.169
H -1.881 3.342 -1.873

Bond lengths, start to saddle to product (Å; atoms in order): N20–H22 1.02, 1.41, 1.96; C1–H22 3.93, 1.31, 1.12